Calculated barriers (gas phase, electronic energies; relative to separate molecules; closed-shell steps only)

Reactions of C=C(N)N(C=O)CC

| product | barrier (kJ/mol) |
|---|---|
| C=C=N.CC/N=C/O | 205 ± 2 |
| CC/N=C(\N)CC=O | 207 ± 2 |
| C/C(N)=N/C=O.C=C | 229 ± 2 |
| C/C(N)=N\C=O.C=C | 246 ± 2 |
| CCN(C=O)C(C)=N | 264 ± 2 |
| C=C1NC(O)N1CC | 287 ± 2 |
| C=C([NH-])[NH+](C=O)CC | 288 ± 2 |
| C=C.C=C(N)/N=C\O | 299 ± 2 |
| CCN1COCC1=N | 421 ± 2 |

Reactions of C=NCCC(C)(N)CC

| product | barrier (kJ/mol) |
|---|---|
| CCC1(C)CCNCN1 | 204 ± 3 |
| C=NC/C=C(\C)CC.N | 301 ± 3 |
| CCC1(N)CCN(C)C1 | 318 ± 9 |
| C=NCC/C(C)=C/C.N | 328 ± 3 |
| C=NCC.CCC(C)=N | 418 ± 3 |
| C=NCCC(C)=N.CC | 420 ± 3 |

Reactions of CC1CSC=N1

| product | barrier (kJ/mol) |
|---|---|
| [C-]#[N+]C(C)CS | 240 ± 2 |
| CC1CN1C=S | 280 ± 2 |
| CC(C)=NC=S | 296 ± 2 |
| C=CCSC=N | 300 ± 2 |
| C[C-]1CSC=[NH+]1 | 314 ± 2 |
| CC/C=N\C=S | 330 ± 2 |
| C=C(C)NC=S | 369 ± 2 |

Reactions of O=C=C1NCS1

| product | barrier (kJ/mol) |
|---|---|
| C=[NH+]C([S-])=C=O | 93 ± 2 |
| O=C=C=[NH+]C[S-] | 141 ± 9 |
| C=NC(S)=C=O | 303 ± 2 |

Reactions of CN=C1CPC1.ClCCC1=CC1

| product | barrier (kJ/mol) |
|---|---|
| C=NC1([C@@H]2C[C@H]2CCCl)CPC1 | 93 ± 4 |
| C=NC1(C2(CCCl)CC2)CPC1 | 113 ± 4 |
| CNC1(C2C/C2=C/CCl)CPC1 | 130 ± 4 |
| C=C(CCCl)CP1CC(=NC)C1 | 149 ± 4 |

Reactions of CCC(C)(N)SC(C)C

| product | barrier (kJ/mol) |
|---|---|
| CC(C)S.CCC(C)=N | 190 ± 3 |
| C/C=C(/C)N.CC(C)S | 192 ± 3 |
| C=C(CC)SC(C)C.N | 309 ± 3 |
| CC.CC(=N)SC(C)C | 419 ± 3 |